Calculated reaction energies (gas phase, electronic energies; relative to separate molecules; products apart, ions in contact; closed-shell steps only; from a machine-learned potential)

C1=NC2PN2C1.NC(=O)N=O
→ C1=NC2P=[N+]2C1.N/C([O-])=N/O: reaction energy 6.6 ± 2.1 kcal/mol

N[C@@H]1OC(=O)[C@H](O)[C@H]2C[C@H]21
→ N=C[C@@H]1C[C@@H]1[C@@H](O)C(=O)O: reaction energy 2.6 ± 0.7 kcal/mol

C=C/C(F)=N\C(N)CC
→ CCC1[N-]C(F)=CC[NH2+]1: reaction energy 24.0 ± 0.7 kcal/mol
→ C/C=C(F)\N=C(/N)CC: reaction energy -10.5 ± 0.6 kcal/mol
→ C=C=C(F)/N=C/CC.N: reaction energy 37.2 ± 0.6 kcal/mol
→ C=CC(=N)F.CCC=N: reaction energy 14.0 ± 0.6 kcal/mol
→ C/C=C(/F)N1[C@H](C)[C@@H]1N: reaction energy 18.1 ± 0.6 kcal/mol

CC1CCCCP1O
→ CCCCCCP=O: reaction energy 20.0 ± 0.6 kcal/mol
→ CC1=PCCCC1.O: reaction energy 32.1 ± 0.6 kcal/mol
→ CCCCC(C)P=O: reaction energy 19.5 ± 0.6 kcal/mol

C=C/C(=C(/Br)PC)C(C)OC
→ Br.C=CC(=C=PC)C(C)OC: reaction energy 22.9 ± 0.8 kcal/mol
→ CO[C@@H](C)C1=CCP(C)[C@@H]1Br: reaction energy -26.3 ± 0.8 kcal/mol
→ CC/C=C(\C(=P)Br)C(C)OC: reaction energy 1.3 ± 0.8 kcal/mol
→ C=CC(C=C)=C(Br)PC.CO: reaction energy 15.9 ± 0.8 kcal/mol
→ C.C=C=C(C(=P)Br)C(C)OC: reaction energy 33.3 ± 0.8 kcal/mol
→ C=C/C(=C/Br)C(C)OC.C=P: reaction energy 28.4 ± 0.8 kcal/mol

C#CC(N)=C=C.FC1=NNCO1
→ C#C[C-]1[NH2+]C2(F)OCNN2C1=C: reaction energy -1.6 ± 0.9 kcal/mol
→ C=C1C(N)=C=CC2(F)OCNN12: reaction energy -36.1 ± 0.9 kcal/mol

C=NC(Br)(C=O)CO
→ OCC1=NCOC1Br: reaction energy -10.9 ± 0.6 kcal/mol
→ C=N/C(Br)=C/O.C=O: reaction energy 27.1 ± 0.6 kcal/mol
→ C/N=C(\Br)C=O.C=O: reaction energy 16.8 ± 0.6 kcal/mol
→ C#N.O/C=C(/Br)CO: reaction energy 12.0 ± 0.6 kcal/mol
→ O=CC1(Br)COCN1: reaction energy -7.7 ± 0.6 kcal/mol
→ OCC1OCN=C1Br: reaction energy -6.6 ± 0.6 kcal/mol

COC[O+]=S(C)(=O)C[Si](C)(C)Cl
→ COC[O+]=S(C)(O)=C[Si](C)(C)Cl: reaction energy 38.4 ± 0.8 kcal/mol

C=CN1[C@@H]2N[C@@]21F
→ C=C/N=C(/F)C=N: reaction energy -67.6 ± 0.5 kcal/mol
→ C=C/N=C/C(=N)F: reaction energy -72.9 ± 0.5 kcal/mol

CNSC1=COCC1N
→ C=N.NC1COCC1=S: reaction energy 14.9 ± 0.6 kcal/mol
→ CNS/C(C=O)=C(/C)N: reaction energy -14.2 ± 0.6 kcal/mol
→ CNSc1ccoc1.N: reaction energy 0.4 ± 0.6 kcal/mol
→ CNS[C@@]12COC[C@@H]1N2: reaction energy 14.8 ± 0.6 kcal/mol
→ CNSC1=C[OH+]C[C-]1N: reaction energy 76.7 ± 0.7 kcal/mol
→ CNS/C=C/OCC=N: reaction energy 18.6 ± 0.6 kcal/mol
→ [CH2-][OH+]/C=C(\C=N)SNC: reaction energy 105.6 ± 0.6 kcal/mol

CC/N=C/NP.NC1(OF)NO1
→ CC/N=C/NPOC1(N)NO1.F: reaction energy -106.4 ± 0.8 kcal/mol

C=C=C1C(F)=CNC1(S)N=O
→ C=C=C1C(F)=CNC1([S-])[NH+]=O: reaction energy 12.8 ± 0.8 kcal/mol
→ C=Cc1c(F)c[nH]c1SN=O: reaction energy -39.3 ± 0.8 kcal/mol
→ C=C=C1C(F)=C[NH2+]C1([S-])N=O: reaction energy 16.3 ± 0.8 kcal/mol
→ C=C=C1C(F)=C[N-]C1(S)[NH+]=O: reaction energy 19.1 ± 2.1 kcal/mol
→ C=C=C1C(S)=NOC1(F)C=N: reaction energy -22.8 ± 0.8 kcal/mol
→ C=C1SC2(N=O)NCC(F)=C12: reaction energy -4.7 ± 0.8 kcal/mol